Lowest calculated barriers found (gas phase, no zero-point energy; reactants and products apart; closed-shell steps only; from a machine-learned potential)

COCOC(C)(C)CS

| product | barrier (kcal/mol) | reaction energy (kcal/mol) | kind |
|---|---|---|---|
| COCSCC(C)(C)O | 54.3 ± 0.6 | -7.9 ± 0.6 |  |
| C=C(C)CS.COCO | 64.9 ± 0.6 | 15.0 ± 0.6 |  |
| C=O.COC(C)(C)CS | 76.6 ± 0.7 | 16.4 ± 0.6 | loss of formaldehyde |
| CCC(C)(S)OCOC | 80.0 ± 0.7 | 0.2 ± 0.6 |  |

---

CSC(=O)C=S.OC1=C(O)ON1

| product | barrier (kcal/mol) | reaction energy (kcal/mol) | kind |
|---|---|---|---|
| CSC(=O)[C@@H](S)[C@]1(O)ONC1=O | 3.0 ± 0.8 | -59.9 ± 0.8 | addition |
| CS.O=C(C=S)N1OC(O)=C1O | 29.6 ± 0.8 | 1.7 ± 0.8 |  |

---

CCC1(C)CN=C1N

| product | barrier (kcal/mol) | reaction energy (kcal/mol) | kind |
|---|---|---|---|
| C=N/C(N)=C(/C)CC | 39.3 ± 0.6 | 7.0 ± 0.6 | ring opening |
| C=N/C(N)=C(\C)CC | 40.2 ± 0.6 | 7.1 ± 0.6 | ring opening |
| CCC1(C)CNC1=N | 58.7 ± 0.6 | -1.4 ± 0.6 | [1,3] hydrogen shift |
| CCC(C)CN=C=N | 88.6 ± 0.6 | -2.8 ± 0.6 |  |

---

C=C1C=CN(N)C1=S

| product | barrier (kcal/mol) | reaction energy (kcal/mol) | kind |
|---|---|---|---|
| N/N=C/C=C1/CC1=S | 74.2 ± 2.1 | 49.6 ± 0.6 | [1,5] shift of a group |
| C=C1C=[C-]N([NH3+])C1=S | 76.3 ± 0.6 | 67.9 ± 0.6 | [1,3] hydrogen shift |
| C=C1CC=[N+]([NH-])C1=S | 93.2 ± 0.6 | 29.1 ± 0.6 | [1,4] hydrogen shift |